Easiest reactions found, calculated (gas phase, no zero-point energy; reactants and products apart)

{
 "reactant": "N=CC1(SC=S)NC1=O",
 "reactions_kcal_mol": [
  {
   "product": "N=C/C(=N/[C][O-])SC=[SH+]",
   "barrier": 20,
   "reaction_energy": -3,
   "error": 1
  },
  {
   "product": "N=CC1=NC1=O.S=CS",
   "barrier": 30,
   "reaction_energy": 26,
   "error": 1
  },
  {
   "product": "N=C[C-]1C(=N)OC2S[S+]12",
   "barrier": 32,
   "reaction_energy": -7,
   "error": 1
  },
  {
   "product": "N/C=C(\\N=C=O)SC=S",
   "barrier": 35,
   "reaction_energy": -38,
   "error": 1
  },
  {
   "product": "O=C1N/C1=C\\NSC=S",
   "barrier": 40,
   "reaction_energy": 16,
   "error": 1,
   "type": "[3,3] sigmatropic shift"
  },
  {
   "product": "C#N.NC(=C=O)SC=S",
   "barrier": 44,
   "reaction_energy": 2,
   "error": 1,
   "type": "loss of hydrogen cyanide"
  },
  {
   "product": "N/C=C1\\NC1=O.S=C=S",
   "barrier": 53,
   "reaction_energy": 0,
   "error": 1
  },
  {
   "product": "N=CC12N=C1OSCS2",
   "barrier": 62,
   "reaction_energy": 24,
   "error": 1
  }
 ]
}

{
 "reactant": "OC(=S)[C@]1(Cl)C[C@H]1CP",
 "reactions_kcal_mol": [
  {
   "product": "O=C(S)[C@]1(Cl)C[C@H]1CP",
   "barrier": 29,
   "reaction_energy": -3,
   "error": 1,
   "type": "[1,3] hydrogen shift"
  },
  {
   "product": "C=C(C(O)=S)C(Cl)CP",
   "barrier": 55,
   "reaction_energy": -6,
   "error": 2
  },
  {
   "product": "Cl.OC(=S)C1=CC1CP",
   "barrier": 79,
   "reaction_energy": 41,
   "error": 1,
   "type": "loss of hydrogen chloride"
  }
 ]
}

{
 "reactant": "C=NCC1=COCC1=O",
 "reactions_kcal_mol": [
  {
   "product": "C#N.C=C1COCC1=O",
   "barrier": 51,
   "reaction_energy": 14,
   "error": 1,
   "type": "loss of hydrogen cyanide"
  },
  {
   "product": "C=NCC1(C=O)CC1=O",
   "barrier": 62,
   "reaction_energy": 30,
   "error": 2,
   "type": "[1,3] shift of a group"
  },
  {
   "product": "[CH2-]/[NH+]=C\\C1=COCC1=O",
   "barrier": 66,
   "reaction_energy": 22,
   "error": 1,
   "type": "[1,2] hydrogen shift"
  },
  {
   "product": "C1OC2C3=C1OCN2C3",
   "barrier": 72,
   "reaction_energy": 71,
   "error": 1
  },
  {
   "product": "C=NCOC1=C=COC1",
   "barrier": 74,
   "reaction_energy": 64,
   "error": 1,
   "type": "[3,3] sigmatropic shift"
  },
  {
   "product": "C=NCc1cocc1O",
   "barrier": 74,
   "reaction_energy": 5,
   "error": 1,
   "type": "[1,3] hydrogen shift"
  },
  {
   "product": "C=NCC(=C)C(=O)C=O",
   "barrier": 105,
   "reaction_energy": 13,
   "error": 2
  }
 ]
}

{
 "reactant": "C=CCC=C=S.N=C1[SiH2]C1O",
 "reactions_kcal_mol": [
  {
   "product": "CC(CC=C=S)NC1=C(O)[SiH2]1",
   "barrier": 33,
   "reaction_energy": -37,
   "error": 1,
   "type": "addition"
  }
 ]
}

{
 "reactant": "CO[C@](F)(N=O)N[C@H]1NS1",
 "reactions_kcal_mol": [
  {
   "product": "COC(F)(N=O)N/C=[NH+]/[S-]",
   "barrier": 18,
   "reaction_energy": -2,
   "error": 1,
   "type": "ring opening"
  },
  {
   "product": "COC(F)(N=O)N/C=[NH+]\\[S-]",
   "barrier": 23,
   "reaction_energy": -10,
   "error": 1,
   "type": "ring opening"
  },
  {
   "product": "COC(F)(N=O)/N=C/NS",
   "barrier": 40,
   "reaction_energy": -13,
   "error": 1
  },
  {
   "product": "CO/C(N=O)=N/C1NS1.F",
   "barrier": 52,
   "reaction_energy": 12,
   "error": 2,
   "type": "loss of hydrogen fluoride"
  }
 ]
}

{
 "reactant": "CC1(O)C=C(F)C1",
 "reactions_kcal_mol": [
  {
   "product": "C=C(F)/C=C(\\C)O",
   "barrier": 28,
   "reaction_energy": -12,
   "error": 1,
   "type": "ring opening"
  },
  {
   "product": "C=C(F)/C=C(/C)O",
   "barrier": 38,
   "reaction_energy": -16,
   "error": 1,
   "type": "ring opening"
  },
  {
   "product": "C=C(F)CC(C)=O",
   "barrier": 64,
   "reaction_energy": -19,
   "error": 1
  },
  {
   "product": "CC1=CC(O)(F)C1",
   "barrier": 70,
   "reaction_energy": -7,
   "error": 1,
   "type": "[1,3] shift of a group"
  },
  {
   "product": "C=C1C=C(F)C1.O",
   "barrier": 72,
   "reaction_energy": 16,
   "error": 1,
   "type": "loss of water"
  }
 ]
}

{
 "reactant": "NC#CC1(N)C=NC1",
 "reactions_kcal_mol": [
  {
   "product": "C=N/C=C(/N)C#CN",
   "barrier": 26,
   "reaction_energy": -13,
   "error": 1,
   "type": "ring opening"
  },
  {
   "product": "C=N/C=C(\\N)C#CN",
   "barrier": 35,
   "reaction_energy": -17,
   "error": 1,
   "type": "ring opening"
  },
  {
   "product": "N=C=C1[C@H]2NC[C@@]12N",
   "barrier": 49,
   "reaction_energy": 9,
   "error": 1
  },
  {
   "product": "N=C=[C-]C1([NH3+])C=NC1",
   "barrier": 51,
   "reaction_energy": 40,
   "error": 1,
   "type": "[1,5] hydrogen shift"
  },
  {
   "product": "C#N.C=C(N)C#CN",
   "barrier": 51,
   "reaction_energy": -8,
   "error": 2,
   "type": "retro-[2+2] cycloaddition"
  },
  {
   "product": "N=C=CC1(N)C=NC1",
   "barrier": 75,
   "reaction_energy": -13,
   "error": 1
  }
 ]
}

{
 "reactant": "O[C@]12CS[C@@]1(O)C2",
 "reactions_kcal_mol": [
  {
   "product": "C=C(O)CC(O)=S",
   "barrier": 32,
   "reaction_energy": -29,
   "error": 2
  },
  {
   "product": "C=C(O)C1(O)CS1",
   "barrier": 43,
   "reaction_energy": -15,
   "error": 2
  },
  {
   "product": "CC1(O)CSC1=O",
   "barrier": 52,
   "reaction_energy": -38,
   "error": 2
  },
  {
   "product": "O=C1CC1(O)CS",
   "barrier": 56,
   "reaction_energy": 3,
   "error": 1
  },
  {
   "product": "CC1(O)SCC1=O",
   "barrier": 67,
   "reaction_energy": -30,
   "error": 1
  }
 ]
}